Calculated reaction energies (gas phase, no zero-point energy; reactants and products apart; ±2 kJ/mol)

reaction, reaction energy (kJ/mol)
F.NCCC=C=O>>NCCCC(=O)F  -135
F.NCCC=C=O>>NCC/C=C(\O)F  -61
F.NCCC=C=O>>NCCC(F)C=O  -55
C#CCC=C=O.F>>C#CCCC(=O)F  -141
C#CCC=C=O.F>>C=C(F)CC=C=O  -119
C#CCC=C=O.F>>O=C=CC/C=C/F  -102
C#CCC=C=O.F>>C#CCCF.[C-]#[O+]  -55
CC(=O)NC(C)=C=O.F>>CC(=O)NC(C)C(=O)F  -147
CC(=O)NC(C)=C=O.F>>CC(=O)N/C(C)=C(/O)F  -43